Isomers, calculated energies in kcal/mol (gas phase, electronic energies; best shapes found; machine-learned potential, ±0.5 kcal/mol)

| isomer | energy |
|---|---|
| C=CC1=CCNO1 | 0.0 |
| CC=C=C/C=N/O | 8.3 |
| C=C/C(=C/C)N=O | 12.5 |
| CC=C=C/C=[NH+]\[O-] | 17.5 |
| C#CC(C)ON=C | 24.7 |
| CC=C=CCN=O | 28.0 |
| CC#CC1CN1O | 33.5 |

| isomer | energy |
|---|---|
| CC#C/C(=C/Cl)C(C)Br | 0.0 |
| CC#C/C(=C\C)C(Cl)Br | 2.6 |
| C=CC(=C=CC)C(Cl)Br | 7.6 |
| C=C=C=C(CC)C(Cl)Br | 14.8 |